Calculated relative energies of isomers, eV (gas phase, electronic energies; best shapes found)

N#CCCCCBr  0.00
BrC1=NCCCC1  0.12 ± 0.02
N=C1CCC1CBr  0.95 ± 0.02
N=C=CCCCBr  1.19 ± 0.02
BrCC1CC[C]N1  1.67 ± 0.02
N=C1CC1CCBr  1.72 ± 0.02

---

CC(=O)C(Br)CCB(O)O  0.00
O=CCC(Br)CCB(O)O  0.21 ± 0.03
OC/C=C(\Br)CCB(O)O  0.85 ± 0.03
OB(O)CC[C@@H](Br)[C@@H]1CO1  1.21 ± 0.03

---

OC1CC=C(Br)CC1  0.00
BrC1CC=COCC1  0.52 ± 0.02
C=CC(Br)CCC=O  0.53 ± 0.02
BrC1=CCOCCC1  0.72 ± 0.02
C=CC(Br)C/C=C/O  0.93 ± 0.02

---

CC#CCC(C)C(=O)F  0.00
C=C=C(C)O/C(F)=C\C  1.56 ± 0.03
C=C1[C-](C)[O+]=C(F)C1C  1.89 ± 0.09

---

O=C(O)C(CO)CBr  0.00
O=C(O)C(Br)CCO  0.03 ± 0.02
OC1(O)OCCC1Br  0.21 ± 0.02
OCCC(Br)=C(O)O  0.99 ± 0.02

---

N[C@@H](O)[C@H]1OCSC1=O  0.00
O=C1N[C@@H](O)[C@H]1OCS  0.61 ± 0.03
N[C@H]1O[C@]2(O)SCO[C@H]12  1.06 ± 0.03
NC(O)C(=C=O)OCS  1.68 ± 0.03

---

COC1=C(C(=O)F)CNC1  0.00
FC1=C2CNCC2OCO1  0.56 ± 0.03
C=NCC1C=C(F)OCO1  0.95 ± 0.03

---

CC#CC#CC[SiH3]  0.00
C=C=C=C=CC[SiH3]  0.53 ± 0.02
CC=C=C=C1C[SiH2]1  0.71 ± 0.02

---

NC1(F)CCCSO1  0.00
NC(O)(F)CCC=S  0.00
N=C(F)CCCSO  0.29 ± 0.03
CCCSOC(=N)F  0.69 ± 0.03

---

C[C@H]1CC=C(S)C[C@@H]1O  0.00
OC1=CCCCC(S)C1  0.13 ± 0.03
C=C[C@@H]1C[C@@H](S)CCO1  0.61 ± 0.03
C=C[C@@H](O)C[C@H]1S[C@H]1C  0.87 ± 0.03
C=C[C@@H](O)C[C@@H](S)C=C  1.13 ± 0.03
C=C[C@H](S)C[C@@H]1O[C@@H]1C  1.54 ± 0.03